Computed reactions and their energies (gas phase, electronic energies; products apart; machine-learned potential, ±0.6 kcal/mol)

Start: N[C@H]1C(=O)OCN[C@@H]1F
→ C=N[C@H](F)[C@@H](N)C(=O)O: energy change 5.1 kcal/mol
→ F.NC1=CNCOC1=O: energy change 9.1 kcal/mol
→ F.NC1C=NCOC1=O: energy change 12.3 kcal/mol
→ N[C@@H](C=O)[C@@H](F)NC=O: energy change 2.0 kcal/mol
→ O[C@@]12N[C@@H]1[C@@H](F)NCO2: energy change 32.2 kcal/mol
→ NC(=C=O)C(F)NCO: energy change 29.9 kcal/mol
→ NC1=C(O)OCNC1F: energy change 14.5 kcal/mol